Isomers, calculated energies in kcal/mol (gas phase, electronic energies; best shapes found; ±0.7 kcal/mol)

N#CCc1ccc(Cl)cc1  0.0
Clc1ccc2c(c1)C=NC2  1.0
[C-]#[N+]Cc1ccc(Cl)cc1  23.7
C=C1C=CC(Cl)(C#N)C=C1  32.4
C=C1C=CC(Cl)=CC1C#N  32.7
Clc1ccc(C2=NC2)cc1  36.4
Clc1ccc(C2C=N2)cc1  41.1

CPNC(C)CCC=O  0.0
C/P=N\C(C)CCCO  8.7
CPN1OCCCC1C  30.9
C[C-]1CCCO[PH](C)=[NH+]1  40.2
CP[NH+]1OCC[CH-]C1C  107.7

CN/C(=N/O)C(F)=S  0.0
CN/C(N=O)=C(\F)S  18.7
CNC(N=O)C(F)=S  20.1

OCSC1=C(Cl)C=NCC1  0.0
OCS[C@@]12CN=C[C@]1(Cl)C2  11.8
C=N/C=C(/Cl)C(=C)SCO  21.7
C=NC1CC(SCO)=C1Cl  29.3
C=C(SCO)C1(Cl)C=NC1  32.4